Lowest calculated barriers found (gas phase, electronic energies; products apart, ions in contact; ±0.6 kcal/mol)

# CCC1(C)N=COC=N1

| product | barrier (kcal/mol) | reaction energy (kcal/mol) | kind |
|---|---|---|---|
| C#N.CC/C(C)=N/C=O | 38.2 | 17.7 | retro-[4+2] cycloaddition |
| C=C.CC1=NCOC=N1 | 63.1 | 29.7 | loss of ethylene |
| CCC1=NC(C)OC=N1 | 94.5 | -1.1 | [1,3] shift of a group |
| CCC1N=C(C)N=CO1 | 95.3 | -1.3 | [1,3] shift of a group |

# N#C/C([O-])=C\F

| product | barrier (kcal/mol) | reaction energy (kcal/mol) | kind |
|---|---|---|---|
| N#C/C(O)=[C-]\F | 54.5 | 29.4 | [1,3] hydrogen shift |
| F.N#CC#C[O-] | 75.9 | -23.8 | loss of hydrogen fluoride |
| N#C/C(F)=C\[O-] | 86.5 | -6.0 |  |